Calculated reaction path (gas phase, no zero-point energy; from a machine-learned potential, ±0.6 kcal/mol)

CCC1CCN=C1C → C=NC(C)C(=C)CC

Reactant (Å):
C 1.6 -1.4 1.2
C 1.0 -1.0 -0.2
C -0.4 -0.4 -0.1
C -1.1 -0.4 -1.4
C -1.9 0.8 -1.4
N -1.2 1.8 -0.5
C -0.4 1.1 0.2
C 0.5 1.8 1.2
H 2.6 -1.9 1.1
H 1.7 -0.6 1.9
H 0.9 -2.2 1.7
H 1.7 -0.4 -0.7
H 1.0 -1.9 -0.8
H -0.9 -0.9 0.7
H -0.4 -0.4 -2.3
H -1.7 -1.3 -1.6
H -2.9 0.7 -1.0
H -2.1 1.3 -2.4
H 0.3 2.8 1.2
H 1.5 1.6 1.0
H 0.2 1.4 2.2

Transition state (Å), 94.9 kcal/mol above it:
C 1.5 -1.6 1.3
C 1.3 -0.9 -0.1
C -0.1 -0.4 -0.4
C -0.9 -1.2 -1.2
C -2.2 1.5 -1.4
N -1.2 1.8 -0.7
C -0.4 1.0 -0.0
C 0.5 1.7 1.0
H 2.4 -2.0 1.3
H 1.4 -0.8 2.1
H 0.7 -2.3 1.4
H 2.0 -0.1 -0.3
H 1.5 -1.7 -0.9
H -0.8 -0.2 0.6
H -0.5 -2.0 -1.7
H -2.0 -1.1 -1.3
H -2.8 0.6 -1.3
H -2.7 2.3 -2.1
H 0.1 2.7 1.2
H 1.5 1.8 0.6
H 0.6 1.2 1.9

Product (Å), at +25.3 kcal/mol:
C 0.9 -1.7 1.4
C 1.4 -1.2 0.1
C 0.3 -0.4 -0.7
C -0.1 -0.8 -1.9
C -2.6 1.4 -0.4
N -1.4 1.3 -0.9
C -0.4 0.7 0.0
C 0.6 1.8 0.4
H 1.7 -2.3 1.9
H 0.6 -0.9 2.1
H 0.0 -2.4 1.3
H 2.2 -0.5 0.2
H 1.7 -2.0 -0.6
H -0.9 0.3 0.9
H 0.4 -1.6 -2.4
H -0.8 -0.3 -2.5
H -2.9 0.9 0.5
H -3.3 1.9 -1.0
H 0.1 2.6 0.9
H 1.1 2.2 -0.4
H 1.3 1.4 1.1

Changing bonds at start, saddle and product (Å; atoms numbered as listed): C3–H14 1.10, 1.23, 2.13; C4–C5 1.53, 2.97, 3.66; C7–H14 2.13, 1.48, 1.10


C=[N+]([O-])[O-].O=C/C=C\Cl → O=C/C=C\C[N+](=O)[O-].[Cl-] (substitution at carbon)

Reactant (Å):
C 0.6 -1.4 -1.1
C 1.3 -0.2 -0.9
C 2.6 0.2 -1.4
O 3.4 -0.6 -2.0
Cl 1.3 -2.8 -1.9
H -0.4 -1.5 -0.6
H 0.7 0.5 -0.3
H 2.9 1.2 -1.2
C -2.5 1.0 2.1
N -1.6 0.7 1.2
O -1.8 -0.4 0.5
O -0.7 1.5 0.9
H -2.3 1.9 2.7
H -3.3 0.3 2.3

Transition state (Å), 7.7 kcal/mol above it:
C -0.0 -0.9 -0.6
C 0.6 0.2 -1.1
C 2.0 0.5 -0.9
O 2.9 -0.1 -0.3
Cl 0.8 -2.4 -0.1
H -1.0 -1.1 -0.9
H 0.0 1.0 -1.5
H 2.3 1.5 -1.3
C -0.9 -0.4 1.4
N -1.5 0.7 0.9
O -2.6 0.6 0.3
O -0.9 1.8 0.9
H -0.0 -0.2 2.0
H -1.6 -1.2 1.6

Product (Å), at -36.2 kcal/mol:
C -0.2 -0.5 -0.6
C 0.2 0.5 -1.4
C 0.9 1.7 -1.0
O 1.1 2.0 0.2
Cl -0.4 -3.8 -0.1
H -0.6 -1.4 -1.1
H 0.0 0.4 -2.5
H 1.2 2.4 -1.8
C 0.1 -0.6 0.8
N -0.8 0.3 1.6
O -1.8 0.8 1.1
O -0.4 0.5 2.8
H 1.1 -0.4 1.1
H -0.2 -1.6 1.2

Bond lengths, start to saddle to product (Å; atoms in order): C1–Cl5 1.73, 1.74, 3.28; C1–C9 5.05, 2.28, 1.49